Loss of ethane, calculated barrier and reaction energy (electronic energies, gas phase; products apart; closed-shell steps only; from a machine-learned potential, ±0.6 kcal/mol)

(barrier, reaction energy; kcal/mol)
BN(N)C(S)(CC)OC>>BN(N)C(=S)OC.CC  79  +6
CCCC(=S)C(O)(CC)CS>>CC.CCCC(=S)C(=O)CS  89  +13
CCC(=O)CCC(C)=O>>CC.CC(=O)CC=C=O  91  +31
CCC(=O)CCC(=O)P(C)C>>CC.CP(C)C(=O)CC=C=O  91  +33
C=CC(N)(CC)CCN>>C=CC(=N)CCN.CC  101  +10
CCC(=N)C#CC#N>>CC.N#CC#CC#N  106  +13